Computed reactions and their energies (electronic energies, gas phase; reactants and products apart; ±4 kJ/mol)

{"reactant": "SCC1CC=CN1", "reactions_kj_mol": [{"product": "C1C[C@@H]2N[C@H]1CS2", "reaction_energy": -55}, {"product": "C1S[C@@H]2CN[C@H]1C2", "reaction_energy": -39}, {"product": "N=C[C@@H]1C[C@@H]1CS", "reaction_energy": 64, "type": "[1,3] shift of a group"}, {"product": "C1=CNCC1.C=S", "reaction_energy": 129}]}

{"reactant": "O=C(Br)C#CF.O=C(O)C1=CC1", "reactions_kj_mol": [{"product": "O=C(O)[C@@]12C[C@@H]1OC(Br)=C=C2F", "reaction_energy": -185, "type": "[4+2] cycloaddition"}, {"product": "O=C(OC(O)(Br)C#CF)C1=CC1", "reaction_energy": -1, "type": "addition"}, {"product": "O=C(Br)C1=C(F)OC(O)=C2CC21", "reaction_energy": -236, "type": "[4+2] cycloaddition"}, {"product": "O=C(OC(F)=C=C(O)Br)C1=CC1", "reaction_energy": -60, "type": "addition"}, {"product": "O=C(O)C1=C[C@@H]1O[C@H](Br)C#CF", "reaction_energy": -18, "type": "addition"}, {"product": "O=C(O)C1(OC(Br)C#CF)C=C1", "reaction_energy": -25, "type": "addition"}]}